Lowest calculated barriers found (gas phase, electronic energies; products apart, ions in contact; closed-shell steps only)

reaction, barrier, reaction energy (kcal/mol)
C=C(CCl)/C(C)=N\CO -> C=N/C(C)=C(\CO)CCl | 39.6 ± 0.6 | +2.7 ± 0.6
C=CCC#CC(C)O -> CC(O)=C=C1CC1C | 53.4 ± 0.3 | +10.7 ± 0.3
C=CCC#CC(C)O -> C=CC=C=C=CC.O | 67.4 ± 0.3 | +14.2 ± 0.3
C=CCC#CC(C)O -> CC(O)C1=CC=CC1 | 68.4 ± 0.3 | -35.0 ± 0.3
C=CCC#CC(C)O -> C#C.C=C=CC(C)O | 73.0 ± 0.4 | +38.5 ± 0.3
C=CCC#CC(C)O -> C#CCC=C.CC=O | 81.2 ± 0.3 | +15.1 ± 0.3
C=C1OC2=C1CC=C2 -> C=C=C1CC=CC1=O | 18.9 ± 0.3 | -39.1 ± 0.3
C=C1OC2=C1CC=C2 -> C=C1OC2=CC=CC12 | 34.1 ± 0.3 | -4.8 ± 0.3
COC[S+](C)C(=O)CC1CC1 -> C=O.CO/C(CC1CC1)=[S+]\C | 64.7 ± 0.8 | +9.7 ± 0.8
COC[S+](C)C(=O)CC1CC1 -> C/C=C/CC(=O)[S+](C)COC | 70.8 ± 2.2 | -7.1 ± 0.8
COC[S+](C)C(=O)CC1CC1 -> [CH2-][SH+]COC.[O+]#CCC1CC1 | 99.8 ± 2.2 | +85.5 ± 2.1
CC(=S)CC(C)O -> C[C@@H]1C[C@@](C)(S)O1 | 42.5 ± 0.5 | +8.8 ± 0.5
CC(=S)CC(C)O -> C=C(C)S.C=CO | 49.0 ± 0.5 | +27.7 ± 0.5
CC(=S)CC(C)O -> C/C=C/C(C)=S.O | 57.8 ± 0.5 | +9.6 ± 0.5
CC(=S)CC(C)O -> C=C(S)CC(C)O | 60.4 ± 0.5 | +5.3 ± 0.5
CC(=S)CC(C)O -> C/C(S)=C/C(C)O | 61.9 ± 0.5 | +3.1 ± 0.5
CC(=S)CC(C)O -> C=CCC(C)=S.O | 72.8 ± 0.5 | +16.3 ± 0.5
CC(=S)CC(C)O -> C[C@]1(S)C[C@H](O)C1 | 76.1 ± 0.5 | +8.8 ± 0.5
CC(=S)CC(C)O -> CC(C)=S.CC=O | 87.9 ± 0.5 | +14.0 ± 0.5
CC(=S)CC(C)O -> C.CC(=S)CC=O | 90.4 ± 0.5 | +13.7 ± 0.5
C[C@@H]1C(=O)COC[C@@]1(C)Cl -> C=C1COCC(=O)C1C.Cl | 52.3 ± 0.7 | +21.6 ± 0.7
C[C@@H]1C(=O)COC[C@@]1(C)Cl -> CC1=COCC(=O)C1C.Cl | 53.3 ± 0.7 | +17.2 ± 0.7
C[C@@H]1C(=O)COC[C@@]1(C)Cl -> C=C(Cl)COC/C(O)=C/C | 69.8 ± 0.7 | +32.9 ± 0.7
C[C@@H]1C(=O)COC[C@@]1(C)Cl -> C=C(O)[C@@H](C)[C@](C)(Cl)C=O | 77.7 ± 0.7 | +11.3 ± 0.7
CC[C@@]1(O)C(=N)ON[C@H]1C -> CCC(O)(C(C)=N)C(N)=O | 51.6 ± 2.1 | -50.8 ± 0.7
CC[C@@]1(O)C(=N)ON[C@H]1C -> CC[C@@](O)(C#N)[C@H](C)NO | 69.8 ± 0.7 | +4.8 ± 0.7
CC[C@@]1(O)C(=N)ON[C@H]1C -> C=C.CC1NOC(N)=C1O | 70.6 ± 0.7 | +42.9 ± 0.7
CC[C@@]1(O)C(=N)ON[C@H]1C -> CC[C@]1(O)[C@H](C)N2O[C@@]21N | 90.9 ± 0.7 | +25.5 ± 0.7
C=C1BOC(C)(C=O)C1 -> C=C1BOC(C)=COC1 | 54.6 ± 0.6 | +18.0 ± 0.6
C=C1BOC(C)(C=O)C1 -> C=C1BOCC1C(C)=O | 57.5 ± 0.6 | -2.5 ± 0.6
C=C1BOC(C)(C=O)C1 -> C=C(BO)CC(=C)C=O | 68.3 ± 0.6 | +4.7 ± 0.6
C=C1BOC(C)(C=O)C1 -> C=C(C)BOC(=C)C=O | 68.6 ± 0.6 | +15.4 ± 0.6
C=C1BOC(C)(C=O)C1 -> C=C(BO)/C=C(\C)C=O | 84.9 ± 0.6 | +2.2 ± 0.6
C=C1BOC(C)(C=O)C1 -> C=C(B=O)CC1(C)CO1 | 93.7 ± 0.7 | +8.7 ± 0.6